Isomers by computed energy, kJ/mol (gas phase, electronic energies; best shapes found; ±2 kJ/mol)

C[C@]12[C@@H]3C[C@H]1NP(C3)C2(F)F < C[C@H]1NP2C=C[C@]1(C)C2(F)F < C/C=N/P1CC=C(C)C1(F)F < C=CC1(C)C=CP(N)C1(F)F
0, 4, 33, 37

N#C/C=C(/O)C(=O)O < N#CCC(=O)C(=O)O < N=C1CC(=O)C(=O)O1 < N=C=CC(=O)C(=O)O < C=C=NC(=O)C(=O)O < N#CCC1(O)OC1=O
0, 2, 13, 74, 104, 121

C=CC/N=C/C(=C\C)SC < C=C/C=N\C/C(=C\C)SC < C/C=C(\C=N\C1CC1)SC < CC/C(=C/N=C1CC1)SC
0, 10, 13, 63

O=C(O)C(=O)CCl < O=C(O)/C(O)=C\Cl < O=C(O)C1(Cl)CO1 < O=C1OC1(O)CCl
0, 22, 96, 112